Computed reactions, easiest found (electronic energies, gas phase; from a machine-learned potential, ±0.5 kcal/mol)

Reactions of CC1(C)N[C@H]2N[C@H]21

| product | reaction energy (kcal/mol) | barrier (kcal/mol) |
|---|---|---|
| CC1(C)[CH-][NH+]=CN1 | 3 | 40 |
| CC(C)=[NH+][CH-]C=N | -4 | 43 |
| CC(C)(N)C1C=N1 | -3 | 53 |
| CC1(C)N=CC1N | -17 | 86 |